Computed reactions, easiest found (gas phase, electronic energies; reactants and products apart; closed-shell steps only)

Start: C[C@@H]1C[C@@H]2N(C)N12
1. CC1CC=[N+](C)[N-]1; Ea = 146 ± 9 kJ/mol, reaction energy -68 ± 2 kJ/mol  (ring opening)
2. C=N[C@H]1C[C@@H](C)N1; Ea = 229 ± 2 kJ/mol, reaction energy -123 ± 2 kJ/mol
3. CNN1C=CC1C; Ea = 301 ± 2 kJ/mol, reaction energy +12 ± 2 kJ/mol


Start: C#CO[C@@H](Cl)[C@H]1CN1
1. C#COC(Cl)/C=[NH+]/[CH2-]; Ea = 206 ± 3 kJ/mol, reaction energy +82 ± 2 kJ/mol  (ring opening)
2. C#CO/C=C1\CN1.Cl; Ea = 270 ± 2 kJ/mol, reaction energy +127 ± 2 kJ/mol  (loss of hydrogen chloride)
3. C#COC(Cl)/C=N/C; Ea = 288 ± 2 kJ/mol, reaction energy -40 ± 2 kJ/mol


Start: C=C(CN)C(C)(Cl)NN
1. C=C(CN)C(=C)NN.Cl; Ea = 115 ± 3 kJ/mol, reaction energy +82 ± 3 kJ/mol  (loss of hydrogen chloride)
2. C/C(Cl)=C(\C)CN.N=N; Ea = 239 ± 3 kJ/mol, reaction energy +90 ± 3 kJ/mol
3. C=C(Cl)C(=C)CN.NN; Ea = 333 ± 3 kJ/mol, reaction energy +111 ± 3 kJ/mol
4. C[C@]1(CN)NN[C@@]1(C)Cl; Ea = 384 ± 3 kJ/mol, reaction energy +18 ± 3 kJ/mol


Start: C[C@@H]1C(CCl)=NCS[C@@H]1C
1. C=N/C(=C/C)CCl.CC=S; Ea = 216 ± 3 kJ/mol, reaction energy +187 ± 3 kJ/mol  (retro-[4+2] cycloaddition)
2. C=N[C@@H](CCl)[C@@H](C)C(C)=S; Ea = 306 ± 3 kJ/mol, reaction energy +80 ± 3 kJ/mol
3. CCC(C)/C(CCl)=N\C=S; Ea = 332 ± 9 kJ/mol, reaction energy +61 ± 3 kJ/mol


Start: CC/C(=C\N=O)C(C)(O)F
1. C/C=C(\C=N/O)C(C)(O)F; Ea = 108 ± 3 kJ/mol, reaction energy -57 ± 3 kJ/mol  ([1,5] hydrogen shift)
2. CC/C(=C\N=O)C(C)=O.F; Ea = 177 ± 9 kJ/mol, reaction energy +31 ± 9 kJ/mol  (loss of hydrogen fluoride)
3. CC(O)(F)C1(/C=N\O)CC1; Ea = 223 ± 9 kJ/mol, reaction energy -31 ± 3 kJ/mol
4. C=C(O)/C(=C/N=O)CC.F; Ea = 229 ± 9 kJ/mol, reaction energy +69 ± 3 kJ/mol  (loss of hydrogen fluoride)
5. C[C@@](O)(F)[C@@H]1C=NOCC1; Ea = 308 ± 3 kJ/mol, reaction energy -88 ± 3 kJ/mol
6. C=C(F)/C(=C/N=O)CC.O; Ea = 322 ± 3 kJ/mol, reaction energy +82 ± 3 kJ/mol  (loss of water)


Start: NC#C/C=C/O.O=C1ON2CC12
1. N=C=C(/C=C/O)[C@@]1(O)ON2C[C@@H]21; Ea = 117 ± 4 kJ/mol, reaction energy -49 ± 4 kJ/mol  (addition)


Start: C/C=C(/C)C(OC)C(C)C
1. C=O.CC/C(C)=C/C(C)C; Ea = 213 ± 2 kJ/mol, reaction energy +44 ± 2 kJ/mol  (loss of formaldehyde)
2. C=O.CC/C(C)=C\C(C)C; Ea = 224 ± 2 kJ/mol, reaction energy +43 ± 2 kJ/mol  (loss of formaldehyde)
3. C=C/C(C)=C\C(C)C.CO; Ea = 299 ± 2 kJ/mol, reaction energy +60 ± 2 kJ/mol  (loss of methanol)


Start: C=C(C)N[C@@H]1[C@@H](O)[C@H]1Br
1. Br.C=C(C)N/C=C/C=O; Ea = 110 ± 3 kJ/mol, reaction energy -40 ± 3 kJ/mol  (loss of hydrogen bromide)
2. CC(=N)CC(Br)/C=C/O; Ea = 227 ± 3 kJ/mol, reaction energy -87 ± 3 kJ/mol
3. CC(C)=N[C@@H]1[C@@H](O)[C@H]1Br; Ea = 264 ± 3 kJ/mol, reaction energy -14 ± 3 kJ/mol  ([1,3] hydrogen shift)
4. CC(C)=N.OC1=CC1Br; Ea = 287 ± 3 kJ/mol, reaction energy +135 ± 3 kJ/mol
5. C=C(C)NC(C=O)CBr; Ea = 325 ± 3 kJ/mol, reaction energy -86 ± 3 kJ/mol


Start: CC/C(S)=C(\N)CO
1. C=C(N)C(=S)CC.O; Ea = 147 ± 2 kJ/mol, reaction energy +21 ± 2 kJ/mol  (loss of water)
2. CC[C@@H]1S[C@@]1(N)CO; Ea = 212 ± 2 kJ/mol, reaction energy -16 ± 2 kJ/mol
3. CCC(=S)C(N)CO; Ea = 237 ± 2 kJ/mol, reaction energy +1 ± 2 kJ/mol  ([1,3] hydrogen shift)
4. C.C=C(S)C(=N)CO; Ea = 292 ± 2 kJ/mol, reaction energy +66 ± 2 kJ/mol  (loss of methane)


Start: C=CNC(C)=S.O=C(F)OCS
1. CC(=S)/N=C/CC(O)(F)OCS; Ea = 126 ± 4 kJ/mol, reaction energy +9 ± 4 kJ/mol  (addition)
2. CC(=S)NCCSCOC(=O)F; Ea = 237 ± 4 kJ/mol, reaction energy -92 ± 4 kJ/mol  (addition)


Start: OCP1C[C@@H]2N[C@@H]2N1
1. NC1C=NP(CO)C1; Ea = 225 ± 2 kJ/mol, reaction energy -60 ± 2 kJ/mol
2. NP(CO)CC1C=N1; Ea = 278 ± 2 kJ/mol, reaction energy +100 ± 2 kJ/mol
3. C=P1(O)CC2NC2N1; Ea = 291 ± 3 kJ/mol, reaction energy -27 ± 2 kJ/mol  ([1,2] shift of a group)
4. OCP1CCNC=N1; Ea = 373 ± 2 kJ/mol, reaction energy -87 ± 2 kJ/mol


Start: CCC[C@@H](N)[C@@](C)(N)CC
1. C=C(CC)C(N)CCC.N; Ea = 313 ± 3 kJ/mol, reaction energy +67 ± 3 kJ/mol  (loss of ammonia)
2. CCC.CCC(C)(N)C=N; Ea = 425 ± 3 kJ/mol, reaction energy +65 ± 3 kJ/mol